Lowest calculated barriers found (electronic energies, gas phase; products apart; closed-shell steps only)

reaction, barrier, reaction energy (kJ/mol)
CC1=C(F)C1CO >> C=O.CC1=CC1F  175 ± 2  34 ± 2
CC1=C(F)C1CO >> C=O.CC1C=C1F  185 ± 2  97 ± 2
CC1=C(F)C1CO >> C[C@H]1[C@@H]2CO[C@]12F  227 ± 9  -61 ± 2
CC1=C(F)C1CO >> CC(F)=C=CCO  239 ± 9  -92 ± 2
CCC1CCCC=C1F >> C[C@H]1[C@H]2CCCC[C@@]12F  354 ± 9  50 ± 3
CCC1CCCC=C1F >> CC[C@H]1C[C@@H]2CC[C@]12F  369 ± 9  117 ± 3
CCC1CCCC=C1F >> CCC1=C=CCCC1.F  379 ± 3  218 ± 3
CCC1CCCC=C1F >> C=C[C@H](F)[C@@H](C=C)CC  402 ± 3  104 ± 3